Calculated reaction path (gas phase, no zero-point energy; ±0.5 kcal/mol)

CN1CC(O)C1=N → C[NH+]1CC([O-])C1=N ([1,4] hydrogen shift)

Reactant (Å):
C -0.37 -1.40 1.44
N -0.22 -0.48 0.34
C 0.12 -0.72 -1.05
C 0.52 0.78 -1.14
O -0.20 1.62 -1.99
C 0.20 0.83 0.36
N 0.25 1.64 1.33
H 0.51 -2.02 1.56
H -1.24 -2.04 1.29
H -0.51 -0.81 2.34
H -0.72 -1.01 -1.69
H 0.95 -1.42 -1.19
H 1.58 0.94 -1.36
H -1.11 1.64 -1.69
H 0.59 2.54 1.01

Transition state (Å), 48.4 kcal/mol above it:
C -0.97 -1.01 1.18
N -0.47 -0.19 0.08
C 0.37 -0.68 -1.08
C 0.64 0.86 -1.28
O -0.54 1.40 -1.68
C 0.56 0.87 0.27
N 0.94 1.29 1.38
H -0.15 -1.59 1.60
H -1.74 -1.68 0.80
H -1.37 -0.36 1.94
H -0.23 -1.15 -1.86
H 1.19 -1.29 -0.72
H 1.56 1.18 -1.78
H -1.11 0.48 -0.57
H 1.68 1.98 1.27

Product (Å), at 46.5 kcal/mol:
C -0.83 -1.07 1.21
N -0.53 -0.20 0.07
C 0.27 -0.65 -1.14
C 0.69 0.86 -1.31
O -0.32 1.55 -1.82
C 0.50 0.92 0.23
N 0.73 1.43 1.34
H 0.09 -1.55 1.53
H -1.56 -1.81 0.91
H -1.22 -0.46 2.02
H -0.36 -1.05 -1.92
H 1.03 -1.34 -0.79
H 1.71 1.03 -1.70
H -1.33 0.30 -0.33
H 1.48 2.12 1.28

Bond lengths, start to saddle to product (Å; atoms in order): O5-H14 0.96, 1.55, 2.20; N2-H14 3.07, 1.13, 1.03


C=C=C(CO)C(C)CCC → C=O.CC#CC(C)CCC (loss of formaldehyde)

Reactant (Å):
C 2.30 -0.61 2.59
C 1.16 -0.60 1.95
C 0.01 -0.63 1.32
C -0.95 -1.78 1.53
O -0.41 -2.88 2.22
C -0.45 0.45 0.37
C 0.11 1.82 0.73
C -0.09 0.05 -1.07
C -0.76 0.90 -2.14
C -0.43 0.41 -3.55
H 2.40 -0.17 3.57
H 3.19 -1.04 2.14
H -1.83 -1.39 2.05
H -1.28 -2.14 0.56
H 0.24 -2.55 2.85
H -1.54 0.49 0.44
H 1.20 1.82 0.64
H -0.28 2.60 0.08
H -0.14 2.08 1.76
H -0.37 -1.00 -1.23
H 0.99 0.10 -1.18
H -0.46 1.94 -2.04
H -1.85 0.87 -1.99
H -0.73 -0.63 -3.68
H -0.94 1.00 -4.30
H 0.64 0.47 -3.73

Transition state (Å), 41.3 kcal/mol above it:
C 1.98 -1.62 2.62
C 1.31 -0.73 1.78
C 0.23 -0.42 1.22
C -0.92 -1.75 1.85
O -0.40 -2.63 2.63
C -0.45 0.51 0.28
C -0.22 1.96 0.71
C 0.03 0.24 -1.15
C -0.74 1.00 -2.22
C -0.29 0.62 -3.62
H 2.28 -1.24 3.59
H 2.70 -2.28 2.16
H -1.61 -1.03 2.30
H -1.20 -2.08 0.84
H 0.92 -2.28 2.78
H -1.52 0.29 0.33
H 0.83 2.21 0.63
H -0.79 2.64 0.09
H -0.53 2.10 1.75
H -0.06 -0.84 -1.35
H 1.09 0.48 -1.21
H -0.61 2.08 -2.07
H -1.81 0.80 -2.11
H -0.43 -0.44 -3.80
H -0.84 1.17 -4.38
H 0.77 0.84 -3.75

Product (Å), at 12.9 kcal/mol:
C 1.88 -1.79 2.74
C 1.12 -0.92 1.86
C 0.47 -0.21 1.12
C -1.57 -2.37 2.12
O -1.15 -3.23 2.85
C -0.27 0.66 0.20
C -0.11 2.12 0.61
C 0.18 0.40 -1.24
C -0.63 1.15 -2.29
C -0.20 0.77 -3.70
H 2.29 -1.23 3.58
H 2.70 -2.26 2.21
H -1.98 -1.43 2.51
H -1.58 -2.49 1.03
H 1.24 -2.58 3.14
H -1.34 0.40 0.27
H 0.93 2.43 0.51
H -0.73 2.77 -0.01
H -0.40 2.26 1.65
H 0.11 -0.68 -1.44
H 1.24 0.66 -1.32
H -0.51 2.23 -2.16
H -1.69 0.93 -2.16
H -0.35 -0.30 -3.88
H -0.77 1.32 -4.45
H 0.86 0.99 -3.86

Changing bonds at start, saddle and product (Å; atoms numbered as listed): C3-C4 1.51, 1.87, 3.13; O5-H15 0.96, 1.37, 2.49; C1-H15 2.85, 1.26, 1.09